Addition, calculated (electronic energies, gas phase; relative to separate molecules; closed-shell steps only; machine-learned potential)

(barrier, reaction energy; kcal/mol)
C=C(C)NCl.CC(=S)N=S → C/C(CC(C)(S)N=S)=N/Cl: 18.3 ± 2.1, -27.1 ± 2.1
C=C1CCO1.S=C1C=C(Br)N1 → C[C@@]1([C@H]2C(=S)N=C2Br)CCO1: 28.6 ± 0.9, -34.8 ± 0.8
N#C[S+]1[BH2-]C1.N=NC1CNC1 → N=NC1CN(C(=N)[S+]2[BH2-]C2)C1: 36.1 ± 0.8, -23.7 ± 0.8
CC(=S)/N=C/S.NC(N)=CCF → C/C(S)=N/[C@@H](S)[C@H](F)C=C(N)N: 39.7 ± 0.8, -18.8 ± 0.8
C=C(N)CN=O.C=C=C=C(N)N → C=C(CN=O)NC(N)(N)C#CC: 46.1 ± 0.8, -18.7 ± 0.8
CC(N)(O)O.N=CC(O)=S → C[C@@](N)(O)OS[C@H](O)C=N: 67.4 ± 0.7, 9.2 ± 0.7